Calculated barriers for different R in [R]C=CC(=O)OC ([1,3] hydrogen shift) (electronic energies, gas phase; closed-shell steps only; lowest routes found)

R = chloromethyl: COC(=O)/C=C/CCl → COC(O)=C=CCCl

| R | barrier (eV) | reaction energy (eV) |
|---|---|---|
| dihydroxyboryl | 3.45 ± 0.03 | +1.68 ± 0.03 |
| chloromethyl | 3.25 ± 0.02 | +1.86 ± 0.02 |
| fluoromethyl | 3.31 ± 0.02 | +2.04 ± 0.02 |
| dimethylphosphino | 3.25 ± 0.03 | +1.80 ± 0.03 |
| trimethylsilyl | 3.34 ± 0.03 | +1.80 ± 0.03 |
| aminomethyl | 3.34 ± 0.02 | +1.94 ± 0.02 |
| cyanomethyl | 3.27 ± 0.03 | +1.89 ± 0.03 |
| H | 3.37 ± 0.01 | +1.91 ± 0.01 |
| difluoromethyl | 3.21 ± 0.03 | +1.83 ± 0.03 |